Calculated reactions, lowest barriers found (gas phase, electronic energies; from a machine-learned potential, ±0.6 kcal/mol)

{
 "reactant": "C=C=C=NC1=CCC=C1",
 "reactions_kcal_mol": [
  {
   "product": "C=C=C=NC1=CC=CC1",
   "barrier": 28.2,
   "reaction_energy": -2.9,
   "type": "[1,5] hydrogen shift"
  },
  {
   "product": "C1#CN=C2C=CCC2C1",
   "barrier": 49.7,
   "reaction_energy": 18.1,
   "type": "ring closure (ring of 6)"
  }
 ]
}